Isomers, calculated energies in eV (gas phase, electronic energies; best shapes found; from a machine-learned potential, ±0.02 eV)

isomer,energy
COC(C=O)C(/C=C/N)=N\O,0.00
CO[C@H]1C(N=O)=C[C@@H](N)[C@H]1O,0.47
CO/C=C(/CC(N)C=O)N=O,0.69
CO[C@H](C=O)[C@@H](/C=C/N)N=O,0.93
CO[C@@H]1[C@H](O)[C@@H]2N[C@@H]2[C@H]1N=O,1.06
COC(CO)/C(=C\C=N)N=O,1.11

---

isomer,energy
O=C1SCCC1CO,0.00
O=C1OCC1CCS,0.66
O=CC1(CO)CCS1,1.19
O=C=C(CO)CCS,1.35
O=C[C@]1(CO)C[C@@H]1S,1.46

---

isomer,energy
CCC(C)(N)N[SiH2]N,0.00
CCC(C)(N)N(N)[SiH3],2.36
CCC(N)CN(N)[SiH3],2.66
CCC(C)(N)N([NH3+])[SiH2-],4.34

---

isomer,energy
CC1=C(C)[SiH2]C(P)C1,0.00
C/C([SiH3])=C(\C)CC=P,1.22
C[C@H]1[Si@@H]2[C@H](P)C[C@]12C,1.67